Calculated reaction energies (electronic energies, gas phase; relative to separate molecules; products apart, ions in contact; ±0.5 kcal/mol)

# N#COC1(N)CO1
→ N=C1CO1.N=C=O: ΔE = -5.2 kcal/mol
→ N#COC(=N)CO: ΔE = -16.8 kcal/mol

# C=C(CCC)OCCO
→ CCCC1(C)OCCO1: ΔE = -13.3 kcal/mol
→ C=CO.CCCC(C)=O: ΔE = 1.4 kcal/mol
→ C=C.C=C(C)OCCO: ΔE = 25.3 kcal/mol
→ CCCC(=O)CCCO: ΔE = -18.2 kcal/mol
→ C=COC(=C)CCC.O: ΔE = 12.9 kcal/mol
→ CCCC1COCCO1: ΔE = -6.2 kcal/mol
→ C=C=CCC.OCCO: ΔE = 33.5 kcal/mol

# CC1NSCC1=S
→ C[C@@]12NSC[C@@H]1S2: ΔE = -1.0 kcal/mol
→ CC1=C([S-])C[SH+]N1: ΔE = 41.2 kcal/mol
→ CC1NSC=C1S: ΔE = -1.5 kcal/mol
→ C[C@@H]1N2SC[C@]12S: ΔE = 27.0 kcal/mol

# CCNC(=C=NF)C(C)C
→ CCN[C@@]1(/C=N/F)C[C@H]1C: ΔE = -1.7 kcal/mol

# C[CH+]CCOC(F)(F)F
→ C/C=C/C[O+]=C(F)F.F: ΔE = -2.0 kcal/mol

# C=C1CC1F.NNC(=S)Cl
→ N/N=C(/Cl)SC[C@@H]1C[C@@H]1F: ΔE = -27.0 kcal/mol
→ NN[C@@H](Cl)SCC1=C[C@H]1F: ΔE = -1.7 kcal/mol
→ NN[C@@H](Cl)SCC1=C[C@@H]1F: ΔE = 0.9 kcal/mol
→ C[C@@]1(N(N)C(=S)Cl)C[C@H]1F: ΔE = -32.1 kcal/mol
→ NNC(Cl)SCC1=C(F)C1: ΔE = 10.3 kcal/mol
→ C[C@@]1(NNC(=S)Cl)C[C@H]1F: ΔE = -33.9 kcal/mol